Calculated barriers (electronic energies, gas phase; relative to separate molecules; closed-shell steps only; machine-learned potential)

reactant: C#COCBO.OSCC#CCl
product: C=C(OCBO)C(Cl)=C=CSO
barrier: 36.4 ± 0.8 kcal/mol


reactant: NCS.S=c1ocn[nH]oo1
product: NCSC1(S)OC=NNOO1
barrier: 22.3 ± 0.8 kcal/mol


reactant: CCCC(C)(N)SC
product: CCCC(C)=N.CS
barrier: 48.2 ± 0.6 kcal/mol

reactant: CCCC(C)(N)SC
product: C=C(CCC)SC.N
barrier: 73.8 ± 0.6 kcal/mol

reactant: CCCC(C)(N)SC
product: CCC.CSC(C)=N
barrier: 104.4 ± 0.6 kcal/mol


reactant: CC(N=O)C(=C=O)C(C)(C)N
product: CC(C)=N.CC(C=C=O)N=O
barrier: 56.9 ± 0.8 kcal/mol

reactant: CC(N=O)C(=C=O)C(C)(C)N
product: C[C@@H](N=O)[C@H]1C(=O)NC1(C)C
barrier: 62.9 ± 0.8 kcal/mol

reactant: CC(N=O)C(=C=O)C(C)(C)N
product: C/C(=N/O)C(=C=O)C(C)(C)N
barrier: 66.4 ± 0.8 kcal/mol

reactant: CC(N=O)C(=C=O)C(C)(C)N
product: C=CN=O.CC(C)(N)C#CO
barrier: 72.2 ± 0.8 kcal/mol

reactant: CC(N=O)C(=C=O)C(C)(C)N
product: C.CC(=N)C(=C=O)C(C)N=O
barrier: 83.8 ± 2.1 kcal/mol


reactant: BrC#CC1=NS[C]1.CCC(O)=C=N
product: CCC(=O)C(=N)C(Br)=C=C1C2SN12
barrier: 8.8 ± 0.9 kcal/mol

reactant: BrC#CC1=NS[C]1.CCC(O)=C=N
product: CC/C(O)=C(\[NH-])C12S[N+]1=C2C#CBr
barrier: 15.1 ± 2.2 kcal/mol


reactant: C1NCSCN1
product: C=NCNCS
barrier: 52.4 ± 0.4 kcal/mol

reactant: C1NCSCN1
product: C=N.C=[NH+]C[S-]
barrier: 57.4 ± 0.4 kcal/mol

reactant: C1NCSCN1
product: C=NCSCN
barrier: 61.9 ± 0.4 kcal/mol

reactant: C1NCSCN1
product: [S-]C[NH+]1CNC1
barrier: 76.9 ± 0.5 kcal/mol


reactant: C=C(C)C(=C)/N=C(/C)O
product: C=C(C)/C(C)=N/C(C)=O
barrier: 24.6 ± 0.6 kcal/mol

reactant: C=C(C)C(=C)/N=C(/C)O
product: C=C1N=C(C)OCC1C
barrier: 70.0 ± 0.7 kcal/mol


reactant: C/C=C/C(=N)C(N)(F)CC
product: C/C=C/C(=N)C(=N)CC.F
barrier: 41.4 ± 0.7 kcal/mol

reactant: C/C=C/C(=N)C(N)(F)CC
product: C/C=C/[C@@]1(N)N[C@]1(F)CC
barrier: 50.8 ± 0.8 kcal/mol

reactant: C/C=C/C(=N)C(N)(F)CC
product: CCC(=N)F.CCC=C=N
barrier: 70.9 ± 0.7 kcal/mol

reactant: C/C=C/C(=N)C(N)(F)CC
product: CC[C@@H]1N[C@](F)(CC)C1=N
barrier: 84.5 ± 0.7 kcal/mol

reactant: C/C=C/C(=N)C(N)(F)CC
product: C=C/C=C(/N)C(N)(F)CC
barrier: 91.0 ± 0.7 kcal/mol


reactant: O=C=C1C=CC(F)CC1
product: F.O=C=C1C=CC=CC1
barrier: 57.3 ± 0.6 kcal/mol

reactant: O=C=C1C=CC(F)CC1
product: O=C(F)C1=CC=CCC1
barrier: 59.9 ± 0.6 kcal/mol

reactant: O=C=C1C=CC(F)CC1
product: O=CC1=CC=C(F)CC1
barrier: 71.1 ± 0.6 kcal/mol

reactant: O=C=C1C=CC(F)CC1
product: OC1=C2CCC(F)=CC12
barrier: 104.9 ± 0.6 kcal/mol


reactant: C/C=C(\N)C1NCNCO1
product: [CH]NCNC(O)/C(N)=C/C
barrier: 61.5 ± 0.7 kcal/mol

reactant: C/C=C(\N)C1NCNCO1
product: CC[C@@]1(N)[C@@H]2NCN1CO2
barrier: 61.8 ± 0.7 kcal/mol

reactant: C/C=C(\N)C1NCNCO1
product: C/C=C(N)/C=N/CNCO
barrier: 67.1 ± 0.7 kcal/mol

reactant: C/C=C(\N)C1NCNCO1
product: C=NC(OCN)/C(N)=C/C
barrier: 67.5 ± 0.7 kcal/mol

reactant: C/C=C(\N)C1NCNCO1
product: C=NCNC(O)/C(N)=C/C
barrier: 68.4 ± 0.7 kcal/mol

reactant: C/C=C(\N)C1NCNCO1
product: CCC(=N)C1NCNCO1
barrier: 77.6 ± 0.7 kcal/mol

reactant: C/C=C(\N)C1NCNCO1
product: C=C/C(N)=C/OCNCN
barrier: 86.1 ± 0.7 kcal/mol


reactant: CC(C#N)/C=C(\Cl)CCl
product: C=C(Cl)/C=C(\C)C#N.Cl
barrier: 63.8 ± 0.6 kcal/mol

reactant: CC(C#N)/C=C(\Cl)CCl
product: CC1(/C=C(\Cl)CCl)C=N1
barrier: 78.8 ± 2.1 kcal/mol

reactant: CC(C#N)/C=C(\Cl)CCl
product: CC(C#N)C=C=CCl.Cl
barrier: 80.1 ± 0.6 kcal/mol

reactant: CC(C#N)/C=C(\Cl)CCl
product: CC(C#N)/C(Cl)=C/CCl
barrier: 94.6 ± 0.7 kcal/mol


reactant: CSC(=C(C)C)N(C)C
product: C.C=C(C)C(=S)N(C)C
barrier: 64.6 ± 2.1 kcal/mol

reactant: CSC(=C(C)C)N(C)C
product: CC(C)=C([S-])[N+](C)(C)C
barrier: 64.6 ± 0.6 kcal/mol